Loss of carbon dioxide: 4 computed examples (gas phase, no zero-point energy; closed-shell steps only; ±0.03 eV)

(barrier; eV)
CSC(ON)SC(=O)O>>CSC(S)ON.O=C=O  1.73
NN[C@@H](/C=C/[C@@H](N)Cl)C(=O)O>>N[NH2+]/C=C/[CH-]C(N)Cl.O=C=O  1.87
C=CC(OC(=O)O)SNN>>C=CC(O)SNN.O=C=O  2.00
NN[C@@H](/C=C/[C@@H](N)Cl)C(=O)O>>NNC/C=C/C(N)Cl.O=C=O  3.64